Lowest calculated barriers found (gas phase, electronic energies; products apart, ions in contact; closed-shell steps only; from a machine-learned potential, ±0.5 kcal/mol)

reaction, barrier, reaction energy (kcal/mol)
CC(C)(C)[N+]#CCCN>>CC(C)=[N+]=C(C)CCN  88  -5
CC(C)(C)[N+]#CCCN>>C.CC(C)=[N+]=C=CCN  96  39
CC/C(OC=O)=C1\CO1>>CC/C(O)=C1\CO1.[C-]#[O+]  63  7
CC/C(OC=O)=C1\CO1>>CC=C=C1CO1.O=CO  63  26
CC/C(OC=O)=C1\CO1>>C/C=C1/OCOC12CO2  78  -1